Lowest calculated barriers found (gas phase, no zero-point energy; relative to separate molecules; ±3 kJ/mol)

# CC(=S)C=O.NO[C@@H]1N[C@H]1F

| product | reaction energy (kJ/mol) | barrier (kJ/mol) |
|---|---|---|
| C/C(=C/O)SN1[C@@H](F)[C@@H]1ON | -13 | 86 |